[1,5] hydrogen shift, calculated barrier and reaction energy (gas phase, no zero-point energy; closed-shell steps only; machine-learned potential)

(barrier, reaction energy; eV)
CC/C(C)=C(\C=O)C(Br)C=N → C=C(CC)/C(=C\O)C(Br)C=N: 2.57 ± 0.03, 0.43 ± 0.03
C/C=C1/CCCC1=C=CO → CCC1=C(C#CO)CCC1: 2.15 ± 0.02, 0.22 ± 0.02
C=C=C=C(CS)SC → CC#C/C(=C\S)SC: 2.58 ± 0.03, -0.53 ± 0.02
C#CC(C=O)N(S)C(C)C → C#CC(C=[OH+])N([S-])C(C)C: 1.89 ± 0.09, 1.53 ± 0.09
CCC(=O)/C(F)=C\O → CC/C(O)=C(\F)C=O: 0.26 ± 0.02, 0.06 ± 0.02
C=C/C(C)=C(\C)C=O → C/C=C(/C)C(C)=C=O: 3.22 ± 0.01, 0.10 ± 0.01